Isomers by computed energy, kcal/mol (gas phase, electronic energies; best shapes found; machine-learned potential, ±0.5 kcal/mol)

C/N=C(\N)C(C)OCC=O < C=N[C@@]1(N)OCCO[C@H]1C < C=CO[C@@H](C)[C@](N)(O)N=C < C=COCCO/C(N)=N\C < C=NC1([NH3+])OCCO[C-]1C
0, 5, 10, 11, 76

N=CNCC(O)C(=S)CN < NS[C@H]1CNC=NC[C@H]1O < NC[C@@H]1SNC=NC[C@H]1O < N=C/N=C\[C@@H](O)[C@@H](S)CN < NCCSN/C=N\CC=O
0, 2, 4, 8, 15

C=C1CC=C(C)OC1 < CC(=O)[C@]12C[C@@]1(C)C2 < CC1=C2CC2(C)CO1
0, 18, 43

C[C@@H]1OC[C@@H](N)O1 < C=C(N)OC(C)O < CCOC(N)C=O < CC(O)OCC=N < CC(O)O/C=C/N < C=COC(N)CO ≈ C=COCC(N)O
0, 4, 11, 12, 14, 16, 16

CC[C@@H]1CCC(=O)[C@H]1O < CC[C@@H]1CCC(=O)[C@@H]1O < CCC1CCC(O)=C1O < CCC(CC)C(O)=C=O < CC/C=C(\O)C1(O)CC1 < CC[C@@]12CC[C@]1(O)[C@H]2O
0, 1, 10, 33, 34, 44

C=C[Si](C)(O)CC < CC[Si](C)(C)C=O < CC[SiH](C)/C=C/O < CC[Si@@]1(C)C[C@@H]1O < C/C=[Si](/C)C(C)O
0, 31, 37, 56, 68